Addition: 10 computed examples (gas phase, electronic energies; relative to separate molecules; closed-shell steps only; machine-learned potential, ±0.03 eV)

barrier in eV
BO.O=S(=O)(Cl)CC(F)F | O=[SH](Cl)(CC(F)F)OBO | 1.39
CCC1N=C1P.FC1C=CNO1 | CC[C@H]1[C@@H](P)N1[C@H]1C=C(F)ON1 | 1.71
C=C(C)CS(=O)(=O)Cl.NN | CC(CNN)CS(=O)(=O)Cl | 1.95
N#CCCS(=O)(=O)Cl.O | N#CCCS(=O)(O)(O)Cl | 1.99
CO.O=S(=O)(Cl)Cc1ccc(Cl)cc1 | COS(=O)(O)(Cl)Cc1ccc(Cl)cc1 | 2.08
CS(=O)(=O)Cl.O=COO | C=S(=O)(Cl)OC(O)OO | 2.15
CP(C)CS(=O)(=O)Cl.c1cc[nH]c1 | CP(C)CS(=O)(O)(Cl)n1cccc1 | 2.27
NC(=O)CS(=O)(=O)Cl.c1cc[nH]c1 | NC(=O)CS(=O)(O)(Cl)n1cccc1 | 2.30
C#N.O=S(=O)(Cl)CCCO | N=COCCCS(=O)(=O)Cl | 2.33
CP(C)C.CS(=O)(=O)Cl | CP(C)CS(C)(=O)(O)Cl | 3.41